Computed reactions and their energies (gas phase, electronic energies; reactants and products apart; closed-shell steps only; machine-learned potential, ±0.6 kcal/mol)

From CC1(C)CSP1.O=C=C(F)F
1. CC1(C)CSP1C(F)(F)C=O; ΔE = -52.3 kcal/mol  (addition)


From CC1(Br)CCSC1=S
1. Br.C=C1CCSC1=S; ΔE = 21.1 kcal/mol  (loss of hydrogen bromide)
2. Br.CC1=CCSC1=S; ΔE = 13.1 kcal/mol  (loss of hydrogen bromide)
3. CC1(C(=S)Br)CCS1; ΔE = 25.1 kcal/mol
4. S=C1SCCC1CBr; ΔE = 1.9 kcal/mol
5. CC(Br)(C=S)CC=S; ΔE = 31.3 kcal/mol


From C/N=C/C1CCCN1C
1. C=NCCC/C=C\NC; ΔE = 14.7 kcal/mol
2. C=NCCC/C=C/NC; ΔE = 13.7 kcal/mol
3. CN/C=C1\CCCN1C; ΔE = 2.8 kcal/mol  ([1,3] hydrogen shift)


From C/N=C\CC(=O)OCPNC
1. C/N=C\CC(=O)O.C=PNC; ΔE = 5.9 kcal/mol
2. C/N=C\C=C=O.CNPCO; ΔE = 33.4 kcal/mol